Easiest reactions found, calculated (gas phase, no zero-point energy; reactants and products apart; closed-shell steps only)

{"reactant": "C=[O+][O-].C[Si](C)(C)/C=C\\[N+](=O)[O-]", "reactions_kcal_mol": [{"product": "C=O.C[Si](C)(C)[C@@H]1O[C@@H]1[N+](=O)[O-]", "reaction_energy": -73.8, "barrier": 6.6, "error": 0.9}]}

{"reactant": "C1[SiH2]P1.FCC#CCl", "reactions_kcal_mol": [{"product": "FCC1=C(Cl)[SiH2]CP1", "reaction_energy": -71.6, "barrier": 35.3, "error": 0.6}, {"product": "FCC1=C(Cl)CP[SiH2]1", "reaction_energy": -74.6, "barrier": 37.3, "error": 0.7}, {"product": "FC/C(=C/Cl)[SiH]1CP1", "reaction_energy": -54.2, "barrier": 41.2, "error": 0.6, "type": "addition"}, {"product": "FCC#CPC[SiH2]Cl", "reaction_energy": -69.8, "barrier": 42.3, "error": 0.6}]}

{"reactant": "Br.N#CC/C=C/[N+](=O)[O-]", "reactions_kcal_mol": [{"product": "N#CCC(Br)/C=[N+](/[O-])O", "reaction_energy": -6.9, "barrier": 12.8, "error": 0.6, "type": "addition"}, {"product": "N#CC/C=C/[N+]([O-])(O)Br", "reaction_energy": 21.9, "barrier": 26.1, "error": 0.7, "type": "addition"}, {"product": "N#CCC(Br)C[N+](=O)[O-]", "reaction_energy": -20.3, "barrier": 42.5, "error": 0.7, "type": "addition"}, {"product": "N#CCCC(Br)[N+](=O)[O-]", "reaction_energy": -18.1, "barrier": 47.7, "error": 2.1, "type": "addition"}]}

{"reactant": "C[C@@H]1CC[C@@]1(Cl)CN", "reactions_kcal_mol": [{"product": "CC1CC/C1=C\\N.Cl", "reaction_energy": 19.5, "barrier": 52.1, "error": 0.6, "type": "loss of hydrogen chloride"}, {"product": "CC1CC=C1CN.Cl", "reaction_energy": 25.5, "barrier": 52.9, "error": 0.6, "type": "loss of hydrogen chloride"}, {"product": "CC(Cl)C1(CN)CC1", "reaction_energy": 4.7, "barrier": 56.4, "error": 0.6}, {"product": "C=N.C[C@@H]1CC[C@@H]1Cl", "reaction_energy": 26.0, "barrier": 105.0, "error": 0.6}]}

{"reactant": "CCC1=C(F)S1.NOC1(Cl)CC1", "reactions_kcal_mol": [{"product": "CC[C-]1[S+]2C(Cl)(ON)CCC12F", "reaction_energy": -35.8, "barrier": 52.5, "error": 0.9}]}

{"reactant": "C=C(O)COC(=O)COC", "reactions_kcal_mol": [{"product": "C=C1COC(O)(COC)O1", "reaction_energy": 4.6, "barrier": 45.5, "error": 0.4}, {"product": "COCC1(O)CC(=O)CO1", "reaction_energy": -6.9, "barrier": 46.3, "error": 0.4}, {"product": "COCC(=O)OCC(C)=O", "reaction_energy": -11.2, "barrier": 60.8, "error": 0.4, "type": "[1,3] hydrogen shift"}, {"product": "COCC1(O)CC(O)=CO1", "reaction_energy": 8.2, "barrier": 67.6, "error": 0.4}, {"product": "C=C=O.COCC(=O)OC", "reaction_energy": 17.0, "barrier": 84.7, "error": 0.4, "type": "loss of ketene"}, {"product": "C=C1COC(=O)O1.COC", "reaction_energy": 7.2, "barrier": 90.4, "error": 0.4}]}